Calculated start, saddle point and product (gas phase, no zero-point energy; from a machine-learned potential, ±0.6 kcal/mol)

CNCCOC(=N)C#N → CN1CCOC1(N)C#N

Start (Å)
C -0.5 -1.5 -2.0
N -0.3 -0.5 -1.0
C -0.9 -0.9 0.2
C -0.8 0.2 1.3
O 0.6 0.4 1.6
C 1.2 1.4 1.0
N 0.7 2.3 0.2
C 2.6 1.4 1.3
N 3.8 1.5 1.5
H -1.5 -1.8 -2.2
H 0.1 -2.4 -1.7
H -0.0 -1.2 -3.0
H -0.6 0.4 -1.3
H -0.5 -1.8 0.6
H -2.0 -1.1 0.1
H -1.2 -0.1 2.2
H -1.2 1.1 1.0
H 1.3 2.9 -0.2

Saddle point (Å), 40 kcal/mol above the start
C 0.4 -1.1 -1.5
N -0.2 -0.1 -0.6
C -1.2 -0.7 0.4
C -1.1 0.2 1.5
O 0.3 0.5 1.6
C 0.7 0.8 0.3
N 0.3 2.0 -0.4
C 2.1 0.4 0.2
N 3.2 0.2 0.1
H -0.3 -1.5 -2.1
H 1.0 -1.8 -0.9
H 1.1 -0.5 -2.1
H -0.4 1.0 -1.0
H -0.8 -1.7 0.6
H -2.2 -0.8 -0.1
H -1.4 -0.2 2.5
H -1.7 1.1 1.4
H 0.9 2.8 -0.3

Product (Å), -8 kcal/mol from the start
C 0.3 -0.7 -1.7
N -0.4 -0.1 -0.6
C -0.9 -1.0 0.4
C -1.2 -0.0 1.6
O -0.3 1.0 1.4
C 0.5 0.8 0.2
N 0.8 2.1 -0.3
C 1.8 0.1 0.6
N 2.7 -0.5 0.9
H -0.5 -1.2 -2.3
H 1.1 -1.4 -1.4
H 0.8 0.1 -2.3
H -0.0 2.5 -0.8
H -0.2 -1.8 0.7
H -1.8 -1.4 -0.0
H -1.1 -0.5 2.5
H -2.2 0.4 1.5
H 1.6 2.0 -1.0

Changing bonds at start, saddle and product (Å; atoms numbered as listed): N2–H13 1.01, 1.22, 2.54; N2–C6 3.14, 1.56, 1.45; N7–H13 2.73, 1.39, 1.01


C#CN(C)C(C)C(=C)C → C/C=C(\C)CC=C=NC ([3,3] sigmatropic shift)

Start (Å)
C 0.3 -0.4 2.9
C 0.6 0.0 1.8
N 0.8 0.5 0.6
C 2.2 1.0 0.4
C 0.3 -0.3 -0.5
C 0.5 0.4 -1.8
C -1.1 -0.7 -0.3
C -1.5 -1.9 -0.3
C -2.1 0.5 -0.1
H 0.1 -0.7 3.9
H 2.9 0.1 0.3
H 2.3 1.7 -0.4
H 2.5 1.5 1.3
H 0.9 -1.2 -0.5
H 1.6 0.5 -2.1
H 0.1 1.4 -1.8
H 0.0 -0.2 -2.6
H -0.8 -2.7 -0.4
H -2.5 -2.2 -0.1
H -2.1 1.1 -0.9
H -3.1 0.1 0.1
H -1.8 1.1 0.8

Saddle point (Å), 28 kcal/mol above the start
C -0.3 -0.7 2.2
C 0.7 -0.0 1.8
N 1.2 0.4 0.6
C 2.6 0.2 0.3
C 0.3 -0.1 -0.7
C 0.3 1.1 -1.6
C -1.0 -0.5 -0.2
C -1.0 -1.6 0.6
C -2.2 0.4 -0.3
H -1.0 -0.7 3.0
H 2.9 -0.8 0.3
H 2.8 0.7 -0.6
H 3.1 0.7 1.2
H 0.9 -0.9 -1.1
H 1.3 1.4 -1.9
H -0.2 2.0 -1.2
H -0.3 0.9 -2.5
H -0.2 -2.4 0.5
H -2.0 -2.0 1.0
H -2.5 0.6 -1.3
H -3.1 -0.1 0.2
H -2.0 1.3 0.3

Product (Å), -20 kcal/mol from the start
C -0.1 -1.2 1.8
C 0.8 -0.2 1.8
N 1.5 0.8 1.8
C 2.8 0.8 1.3
C -0.5 -0.6 -1.5
C -0.4 0.4 -2.7
C -1.1 -0.4 -0.3
C -1.0 -1.5 0.7
C -1.8 0.9 0.1
H -0.1 -1.8 2.7
H 3.1 -0.2 0.9
H 2.9 1.5 0.5
H 3.5 1.1 2.0
H 0.0 -1.5 -1.7
H 0.7 0.7 -2.9
H -0.9 1.3 -2.5
H -0.8 -0.0 -3.6
H -0.7 -2.4 0.2
H -2.0 -1.6 1.1
H -1.8 1.6 -0.7
H -2.8 0.6 0.3
H -1.3 1.3 1.0

Changing bonds at start, saddle and product (Å; atoms numbered as listed): N3–C5 1.48, 1.60, 4.11; C1–C8 4.01, 1.97, 1.51


C#CC(/C=C\O)=C/C → C#C/C(=C/C=O)CC ([1,5] hydrogen shift)

Start (Å)
C -2.0 -1.4 -2.3
C -1.4 -0.8 -1.4
C -0.6 -0.1 -0.4
C 0.4 0.8 -1.0
C 1.7 0.8 -0.6
O 2.3 -0.1 0.2
C -0.8 -0.3 0.9
C -0.2 0.4 2.0
H -2.6 -1.8 -3.0
H 0.1 1.5 -1.7
H 2.4 1.4 -1.1
H 1.6 -0.7 0.5
H -1.6 -1.1 1.1
H 0.5 -0.2 2.6
H 0.4 1.3 1.7
H -0.9 0.7 2.7

Saddle point (Å), 27 kcal/mol above the start
C -2.4 -0.9 -2.0
C -1.5 -0.5 -1.3
C -0.5 -0.0 -0.5
C 0.5 0.9 -1.0
C 1.8 0.7 -0.6
O 2.1 -0.0 0.4
C -0.3 -0.6 0.8
C -0.1 0.3 2.0
H -3.2 -1.3 -2.7
H 0.3 1.4 -2.0
H 2.6 1.0 -1.3
H 1.1 -0.7 0.6
H -0.9 -1.5 1.0
H 0.5 -0.1 2.8
H 0.3 1.3 1.7
H -1.1 0.5 2.5

Product (Å), -5 kcal/mol from the start
C -2.7 -0.4 -1.5
C -1.5 -0.3 -1.1
C -0.2 -0.1 -0.6
C 0.7 0.6 -1.2
C 2.1 0.9 -0.8
O 2.5 0.6 0.3
C 0.0 -0.8 0.7
C -0.3 0.1 1.9
H -3.6 -0.5 -1.9
H 0.4 1.1 -2.2
H 2.7 1.4 -1.6
H 1.1 -1.1 0.8
H -0.6 -1.7 0.8
H -0.2 -0.5 2.9
H 0.3 0.9 1.9
H -1.4 0.4 1.9

Changing bonds at start, saddle and product (Å; atoms numbered as listed): O6–H12 0.96, 1.27, 2.33; C7–H12 2.49, 1.36, 1.09